Calculated reaction path (gas phase, electronic energies; ±5 kJ/mol)

C=C1C(C)N1C → C/N=C1\CC1C ([1,3] shift of a group)

15
reactant, positions in Å
C -1.277 -1.620 0.675
C -0.460 -0.624 0.369
C -0.054 0.769 0.387
C 0.764 1.387 1.481
N 0.614 -0.277 -0.442
C 0.396 -0.254 -1.881
H -1.160 -2.594 0.223
H -2.061 -1.475 1.401
H -0.704 1.445 -0.165
H 0.120 1.822 2.244
H 1.393 0.630 1.945
H 1.402 2.174 1.082
H 1.123 0.409 -2.343
H 0.542 -1.257 -2.277
H -0.615 0.079 -2.137

15
transition state, 160 kJ/mol above the reactant
C -0.994 -1.258 0.332
C -0.234 -0.152 0.061
C -0.316 1.076 0.870
C 0.625 1.317 1.986
N 0.583 0.077 -0.969
C 0.317 -0.615 -2.216
H -1.101 -2.070 -0.375
H -1.488 -1.340 1.289
H -0.869 1.891 0.424
H 0.439 2.259 2.496
H 0.579 0.498 2.709
H 1.651 1.328 1.599
H 0.560 0.042 -3.049
H 0.983 -1.480 -2.284
H -0.715 -0.956 -2.316

15
product, -19 kJ/mol relative to the reactant
C -1.187 -0.292 0.280
C 0.015 0.225 -0.396
C -0.493 1.038 0.696
C 0.258 1.097 2.001
N 0.924 0.076 -1.252
C 0.849 -1.130 -2.064
H -2.144 -0.222 -0.221
H -1.079 -1.131 0.955
H -1.036 1.934 0.420
H -0.420 1.281 2.835
H 0.775 0.155 2.181
H 1.004 1.888 1.982
H 0.829 -0.844 -3.115
H 1.752 -1.718 -1.903
H -0.027 -1.744 -1.838

Changing bonds at start, saddle and product (Å; atoms numbered as listed): C3–N5 1.49, 2.28, 2.59; C1–C3 2.70, 2.49, 1.56